[R]c1ccc[nH]1 with hydroxyborane (addition): computed barriers for 5 substituents R (gas phase, no zero-point energy; relative to separate molecules; lowest routes found; from a machine-learned potential, ±2 kJ/mol)

R = chloromethyl: BO.ClCc1ccc[nH]1 → OBC1(CCl)CC=CN1

barrier, kJ/mol
BO.Cc1ccc[nH]1 → CC1(BO)CC=CN1: 118
BO.c1cc[nH]c1 → OBC1CC=CN1: 118
BO.ClCc1ccc[nH]1 → OBC1(CCl)CC=CN1: 124
BO.[SiH3]c1ccc[nH]1 → OBC1([SiH3])CC=CN1: 128
BO.C#Cc1ccc[nH]1 → C#CC1(BO)CC=CN1: 134